Calculated reaction energies (electronic energies, gas phase; products apart; closed-shell steps only; machine-learned potential)

reaction, reaction energy (kJ/mol)
CC(=O)CC1=C([O-])OC(=O)C1N>>CC(=O)CC1=C([O-])O[C@@]2(O)N[C@@H]12  162 ± 4
C=C(OC)C(C)=O>>COC1=C(C)OC1  143 ± 1
C=C(OC)C(C)=O>>C=C(O)C(=C)OC  45 ± 1
C=C(OC)C(C)=O>>C#CC(C)=O.CO  159 ± 1
C=C(OC)C(C)=O>>C=C=C(C)O.C=O  170 ± 1
C=C(OC)C(C)=O>>C=C=O.C=COC  127 ± 1
C=C(C)P1CCCCO1>>C=CCCOP=C(C)C  86 ± 3
C=C(C)P1CCCCO1>>C=CCCP(O)C(=C)C  44 ± 3
C=C(C)P1CCCCO1>>CC1(C)C2CCOP1C2  3 ± 3
CC1COC(=S)C1=O>>C=CCOC(S)=C=O  179 ± 2
CC1COC(=S)C1=O>>CC12COC3[S+]1C32[O-]  69 ± 2
CC1COC(=S)C1=O>>CC1=C(O)C(=S)OC1  -29 ± 2
CC1COC(=S)C1=O>>CC(C=O)C(=O)C=S  52 ± 2
CC1COC(=S)C1=O>>C/C=C/OC(=S)C=O  86 ± 2
CC1COC(=S)C1=O>>C/C(CO)=C(\[O-])C#[S+]  230 ± 3